Lowest calculated barriers found (gas phase, electronic energies; products apart; closed-shell steps only; machine-learned potential)

Reactions of NC(=O)CC(=O)NO

| product | barrier (kJ/mol) | reaction energy (kJ/mol) | kind |
|---|---|---|---|
| N=C(O)CC(=O)NO | 203 ± 2 | 60 ± 2 | [1,3] hydrogen shift |
| C=C(O)NO.N=C=O | 225 ± 2 | 169 ± 2 | loss of isocyanic acid |
| CC(=O)NO.N=C=O | 358 ± 2 | 70 ± 2 | loss of isocyanic acid |

* * *

Reactions of O=C(Cc1ccc(C(F)(F)F)cc1)NO

| product | barrier (kJ/mol) | reaction energy (kJ/mol) | kind |
|---|---|---|---|
| O/N=C(/O)Cc1ccc(C(F)(F)F)cc1 | 188 ± 4 | 20 ± 4 | [1,3] hydrogen shift |
| O=C1CC2=CCC(C(F)(F)F)=CC2N1O | 342 ± 10 | 78 ± 4 |  |
| O=C(CC1=C=CC(C(F)(F)F)=CC1)NO | 454 ± 5 | 309 ± 5 | [1,5] hydrogen shift |

* * *

Reactions of O=C(CCCO)NO

| product | barrier (kJ/mol) | reaction energy (kJ/mol) | kind |
|---|---|---|---|
| C=CCC(=O)NO.O | 306 ± 2 | 54 ± 2 | loss of water |
| NO.O=C=CCCO | 332 ± 2 | 165 ± 2 |  |
| CCCO.O=C=NO | 360 ± 2 | 129 ± 2 |  |
| C=O.CCC(=O)NO | 381 ± 2 | 81 ± 2 | loss of formaldehyde |

* * *

Reactions of O=C(Cc1ccncc1)NO

| product | barrier (kJ/mol) | reaction energy (kJ/mol) | kind |
|---|---|---|---|
| O/N=C(/O)Cc1ccncc1 | 196 ± 3 | 23 ± 3 | [1,3] hydrogen shift |
| ON/C(O)=C\c1ccncc1 | 266 ± 3 | 86 ± 3 | [1,3] hydrogen shift |
| Cc1ccncc1.O=C=NO | 343 ± 3 | 119 ± 3 |  |